Calculated barriers for different R in [R]CC(=O)SC with ozone (hydrogen transfer between molecules) (gas phase, electronic energies; relative to separate molecules; products in contact; lowest routes found; from a machine-learned potential, ±0.09 eV)

R = 4-fluorophenyl: CSC(=O)Cc1ccc(F)cc1.O=[O+][O-] → C=[S+]C(=O)Cc1ccc(F)cc1.[O-]OO

| R | barrier relative to R = H (eV) | reaction energy (eV) |
|---|---|---|
| propynyl | +0.01 | +0.56 |
| H | 0.00 | +0.60 |
| hydroxy | +0.04 | +0.63 |
| acetoxy | -0.03 | +0.64 |
| allyl | -0.09 | +0.59 |
| 4-fluorophenyl | +0.01 | +0.57 |
(R = H: 1.09 eV)